Calculated barriers (gas phase, no zero-point energy; relative to the pair in contact; from a machine-learned potential, ±0.8 kcal/mol)

From C=[O+]C.NC(=O)CCc1ccccc1
→ C=O.COC(=[NH2+])CCc1ccccc1: activation energy 7.7 kcal/mol

---

From C=[O+]C.CC(=O)NC#N
→ C=O.C[N+]#CNC(C)=O: activation energy 50.3 kcal/mol